Partners for CP(C)CC(=O)Cl: lowest calculated barriers found (gas phase, no zero-point energy; reactants and products apart; from a machine-learned potential, ±0.8 kcal/mol)

| partner | products | barrier (kcal/mol) | reaction energy (kcal/mol) |
|---|---|---|---|
| ammonia | CP(C)CC(N)=O.Cl | 15.2 | -8.9 |
| phosphaethene | CP(C)CC(=O)CPCl | 26.6 | -38.0 |
| cyclopentadiene | CP(C)C[C@]1(Cl)O[C@@H]2C=C[C@H]1C2 | 27.8 | -0.2 |
| methyl vinyl ether | COC(Cl)CC(=O)CP(C)C | 27.9 | -18.9 |
| N,N-dimethylvinylamine | C=CN(C)C.CP(C)/C=C(\O)Cl | 29.9 | 16.5 |
| furan | CP(C)C[C@]1(Cl)O[C@H]2C=C[C@@H]1O2 | 33.8 | 13.3 |